Calculated barriers (gas phase, no zero-point energy; closed-shell steps only; from a machine-learned potential)

O=C(CS)/[N:1]=C/[CH2:2][C:3](=O)[CH3:4]>>O=C(CS)[NH:1]C=[CH2:2].O=[C:3]=[CH2:4]
broken C2–C3, C4–H5; formed N1–H5
activation energy 48.6 ± 0.7 kcal/mol

CC([CH2:1]/C=N/C(=O)CS)=[O:2]>>C/C(=[CH:1]/C=N/C(=O)CS)[OH:2]
broken C1–H3; formed O2–H3
activation energy 61.2 ± 0.7 kcal/mol

c1ccc(/[CH:2]=N/C(CO[c:3]2cccc[cH:4]2)=[O:1])cc1>>C1=C[C@:3]23OCC(=N[C@@H:2]2c2ccccc2)[O:1][C@@H:4]3C=C1
formed O1–C4, C2–C3
activation energy 80.3 ± 1.3 kcal/mol

Fc1ccc(/C=N/[C:1](C[OH:3])=[O:2])cc1>>Fc1ccc(/C=N/[C:1]2([OH:2])C[O:3]2)cc1
broken O3–H4; formed C1–O3, O2–H4
activation energy 53.0 ± 0.9 kcal/mol

O=[C:2](/N=[CH:3]/c1ccc(F)cc1)[CH2:1][OH:4]>>O=[C:2]=N[CH2:3]c1ccc(F)cc1.[CH2:1]=[O:4]
broken C1–C2, O4–H5; formed C3–H5
activation energy 55.1 ± 0.9 kcal/mol

N#C/C=N/[C:1](CCC([CH3:3])=[O:4])=[O:2]>>N#C/C=N/[C:1]1([OH:2])CCC(=[CH2:3])[O:4]1
broken C3–H5; formed C1–O4, O2–H5
activation energy 51.2 ± 0.8 kcal/mol

N#C/C=N/C(=O)CCC([CH3:1])=[O:2]>>N#C/C=N/C(=O)CCC(=[CH2:1])[OH:2]
broken C1–H3; formed O2–H3
activation energy 70.7 ± 0.8 kcal/mol

C[C:2](CCC(=O)/N=[CH:1]/C#N)=[O:3]>>C[CH:2]1CCC(=O)N=[C:1](C#N)[O:3]1
broken C1–H4; formed C1–O3, C2–H4
activation energy 77.7 ± 0.8 kcal/mol

N#C/C=N/C(=O)C[CH2:1][C:2](=O)[CH3:3]>>N#C/C=N/C(=O)C[CH:1]=[C:2]=O.[CH4:3]
broken C1–H4, C2–C3; formed C3–H4
activation energy 94.1 ± 0.8 kcal/mol

C[C:3](=O)[O:2]/C=[N:1]/C(=O)CO>>C[C:3](=O)[N:1](C=[O:2])C(=O)CO
broken O2–C3; formed N1–C3
activation energy 21.7 ± 0.7 kcal/mol

CC([O:3]/[CH:1]=N/C(=O)C[OH:2])=[O:4]>>CC(=[O:3])[OH:4].O=C1C[O:2][CH:1]=N1
broken C1–O3, O2–H5; formed C1–O2, O4–H5
activation energy 26.5 ± 0.7 kcal/mol

O=C(CO)/[N:1]=C/[O:2][C:3](=O)[CH3:4]>>O=C(CO)[NH:1]C=[O:2].O=[C:3]=[CH2:4]
broken O2–C3, C4–H5; formed N1–H5
activation energy 34.1 ± 0.7 kcal/mol

CC(=O)O/C=N/[C:1](C[OH:3])=[O:2]>>CC(=O)O/C=N/[C:1]1([OH:2])C[O:3]1
broken O3–H4; formed C1–O3, O2–H4
activation energy 55.3 ± 0.7 kcal/mol

CC(=O)O/[CH:2]=[N:1]/C(=O)C[OH:3]>>CC(=O)O[CH:2]1[NH:1]C(=O)C[O:3]1
broken O3–H4; formed N1–H4, C2–O3
activation energy 58.7 ± 0.7 kcal/mol

CC(=O)O/[CH:3]=[N:2]/[C:1](=O)CO>>CC(=O)O[C:3]#[N:2].O=[CH:1]CO
broken C1–N2, C3–H4; formed C1–H4
activation energy 81.1 ± 0.7 kcal/mol

CC([CH2:1][C:2](=O)/N=[CH:3]/P(C)C)=[CH2:4]>>CC(=[CH2:1])[CH2:4][CH:3](N=[C:2]=O)P(C)C
broken C1–C2; formed C3–C4
activation energy 26.5 ± 0.8 kcal/mol

C=C(C)[CH2:1]C(/N=[CH:3]/P(C)C)=[O:2]>>C=C(C)[CH:1]1/C(=N\[CH2:3]P(C)C)[O:2]1
broken C1–H4; formed C1–O2, C3–H4
activation energy 66.8 ± 0.8 kcal/mol

C=C(C)[CH2:1]C(/N=C/P(C)C)=[O:2]>>C=C(C)/[CH:1]=C(/N=C/P(C)C)[OH:2]
broken C1–H3; formed O2–H3
activation energy 69.7 ± 0.8 kcal/mol

CP(C)/C=N/C([CH2:1][C:3](C)=[CH2:4])=[O:2]>>CP(C)/C=N/C(=[CH2:1])[OH:2].C[C:3]#[CH:4]
broken C1–C3, C4–H5; formed O2–H5
activation energy 74.2 ± 0.8 kcal/mol

CC(/C=N\C(CF)=[O:1])=[CH2:2]>>CC1=CN=C(CF)[O:1][CH2:2]1
formed O1–C2
activation energy 29.5 ± 0.7 kcal/mol

C[C:3](/[CH:2]=N\C(CF)=[O:1])=[CH2:4]>>C[C@:3]12[O:1]C(CF)=N[C@H:2]1[CH2:4]2
formed O1–C3, C2–C4
activation energy 52.1 ± 0.6 kcal/mol

CC(/C=N\[C:2](=O)[CH2:1]F)=[CH2:3]>>C/C(=C/N=[C:2]=O)[CH2:3][CH2:1]F
broken C1–C2; formed C1–C3
activation energy 55.9 ± 0.6 kcal/mol

C=C(C)/C=N\C([CH2:1]F)=[O:2]>>C=C(C)/C=N\C(=[CH:1]/F)[OH:2]
broken C1–H3; formed O2–H3
activation energy 70.2 ± 0.6 kcal/mol

CC(=O)OC[C:1](/N=C\S(=O)([CH3:3])=[O:4])=[O:2]>>CC(=O)OC[C:1]1([OH:2])N=CS(=O)(=[CH2:3])[O:4]1
broken C3–H5; formed C1–O4, O2–H5
activation energy 53.8 ± 0.9 kcal/mol

C=NC([CH2:1][SiH3:3])=[O:2]>>C=NC(=[CH2:1])[O:2][SiH3:3]
broken C1–Si3; formed O2–Si3
activation energy 31.9 ± 0.4 kcal/mol

O=[C:2](N=[CH2:3])[CH2:1][SiH3:4]>>O=[C:2]=N[CH3:3].[CH2:1]=[SiH2:4]
broken C1–C2, Si4–H5; formed C3–H5
activation energy 50.5 ± 0.4 kcal/mol

C=NC([CH2:1][SiH3])=[O:2]>>C=N/C(=[CH:1]/[SiH3])[OH:2]
broken C1–H3; formed O2–H3
activation energy 62.7 ± 0.4 kcal/mol

Cl[CH2:1]C(/N=[CH:3]\Cl)=[O:2]>>Cl[CH:1]1/C(=N\[CH2:3]Cl)[O:2]1
broken C1–H4; formed C1–O2, C3–H4
activation energy 73.5 ± 0.5 kcal/mol

N#C[CH2:2]/C=N\C(C[SiH3])=[O:1]>>N#C/[CH:2]=C/N=C(/C[SiH3])[OH:1]
broken C2–H3; formed O1–H3
activation energy 28.5 ± 0.6 kcal/mol

N#CC/[CH:3]=N\[C:2](=O)[CH2:1][SiH3:4]>>N#CC[CH2:3]N=[C:2]=O.[CH2:1]=[SiH2:4]
broken C1–C2, Si4–H5; formed C3–H5
activation energy 49.7 ± 0.6 kcal/mol

CCC(/N=C\C#[C:2]C)=[O:1]>>CCC1=NC=C=[C:2](C)[O:1]1
formed O1–C2
activation energy 32.0 ± 0.7 kcal/mol

CC#C/[CH:3]=N\[C:2](=O)[CH2:1][CH3:4]>>CC#C[CH2:3]N=[C:2]=O.[CH2:1]=[CH2:4]
broken C1–C2, C4–H5; formed C3–H5
activation energy 54.5 ± 0.6 kcal/mol

C[CH2:1][C:2](=O)/N=C\C#[C:3]C>>C[CH2:1][C:3](C)=C=CN=[C:2]=O
broken C1–C2; formed C1–C3
activation energy 73.6 ± 0.6 kcal/mol